Calculated relative energies of isomers, kcal/mol (electronic energies, gas phase; best shapes found; from a machine-learned potential, ±0.6 kcal/mol)

CN(C)CCC(N)CO < CC(N)COCN(C)C < CN(C)COCCCN
0.0, 4.4, 7.3

COCOC(N)CCl < COCOCC(N)Cl < COCOC([NH3+])[CH-]Cl
0.0, 0.4, 61.8